Calculated reactions, lowest barriers found (gas phase, no zero-point energy; reactants and products apart; closed-shell steps only; ±0.6 kcal/mol)

From C=C(C)CC1COCCN1
1. C[C@H]1C[C@@H]2COC[C@H](C1)N2; activation energy 107.2 kcal/mol; reaction energy -18.3 kcal/mol

---

From CO/C(Cl)=C\O.C[C@H]1C(=N)[C@H]1N
1. CO[C@H](Cl)[C@H](O)[C@@]1(N)C(=N)[C@@H]1C; activation energy 89.2 kcal/mol; reaction energy -28.6 kcal/mol  (addition)

---

From C=NSC(O)OC=O
1. C=[NH+][S-].O=COC=O; activation energy 13.9 kcal/mol; reaction energy +17.1 kcal/mol
2. C=NSC=O.O=CO; activation energy 19.1 kcal/mol; reaction energy +3.9 kcal/mol  (loss of formic acid)

---

From C=C(N)/C=C/N.OC1(S)C=CC1
1. N=C(/C=C/N)C[C@H]1CC[C@@]1(O)S; activation energy 32.2 kcal/mol; reaction energy -33.3 kcal/mol  (addition)

---

From CCC(C)/C(O)=C(/C)S
1. CC[C@H](C)[C@]1(O)S[C@H]1C; activation energy 41.1 kcal/mol; reaction energy -2.9 kcal/mol
2. CC/C(C)=C(\O)C(C)=S.[H][H]; activation energy 55.8 kcal/mol; reaction energy +26.3 kcal/mol  (loss of hydrogen)
3. C/C=C(\O)C(C)S.C=C; activation energy 58.7 kcal/mol; reaction energy +24.4 kcal/mol  (loss of ethylene)
4. C/C=C(\O)C(C)=S.CC; activation energy 63.6 kcal/mol; reaction energy +9.4 kcal/mol  (loss of ethane)
5. C.CC/C=C(\O)C(C)=S; activation energy 64.7 kcal/mol; reaction energy +7.5 kcal/mol  (loss of methane)
6. C.CC/C=C(/O)C(C)=S; activation energy 70.4 kcal/mol; reaction energy +13.5 kcal/mol  (loss of methane)
7. C.CCC(C)C([O-])=C=[SH+]; activation energy 78.3 kcal/mol; reaction energy +53.3 kcal/mol  (loss of methane)
8. C=C=C(O)C(C)CC.S; activation energy 85.8 kcal/mol; reaction energy +35.5 kcal/mol  (loss of hydrogen sulfide)
9. CC(S)=C=O.CCCC; activation energy 89.5 kcal/mol; reaction energy +18.7 kcal/mol

---

From C/C=C(/O)OC(=S)CC
1. CC=C=O.CCC(=O)S; activation energy 23.0 kcal/mol; reaction energy +7.3 kcal/mol
2. CCC(=S)C(C)C(=O)O; activation energy 42.2 kcal/mol; reaction energy -23.0 kcal/mol  ([1,3] shift of a group)
3. C=C[C@]1(O)O[C@@]1(S)CC; activation energy 48.6 kcal/mol; reaction energy +17.0 kcal/mol
4. CC=C=S.CCC(=O)O; activation energy 53.8 kcal/mol; reaction energy +2.3 kcal/mol